Isomers by computed energy, kJ/mol (electronic energies, gas phase; best shapes found; ±3 kJ/mol)

C[C@H]1NC[C@](C)(O)CO1  0
C/C=N/CC(C)(O)CO  22
COC(C)NCC(C)=O  48
CNC(C)OCC(C)=O  51